Computed reactions and their energies (gas phase, no zero-point energy; products apart, ions in contact)

product, reaction energy (kJ/mol)

**NC1N=CC=C1O**
NC1=NC=CC1O	-3 ± 2  ([1,5] hydrogen shift)
Nc1[nH]ccc1O	-33 ± 2  ([1,5] hydrogen shift)
N=C/C=C(/O)C=N	36 ± 2
**C[C@@]1(OS)O[C@@H]1Br**
CC(Br)(C=O)OS	-74 ± 2
CC(=O)/[O+]=C\Br.[SH-]	107 ± 9
C=C1OC1Br.OS	132 ± 2
**O=C1NOC(O)(F)N1**
F.O=c1[nH]oc(=O)[nH]1	-29 ± 2  (loss of hydrogen fluoride)
O=C(F)NC(=O)NO	-23 ± 2
F.O=c1nc(O)o[nH]1	37 ± 2  (loss of hydrogen fluoride)
NC(=O)NOC(=O)F	-13 ± 2
OC1=NC(O)(F)ON1	54 ± 2  ([1,3] hydrogen shift)
OC1=NOC(O)(F)N1	38 ± 2  ([1,3] hydrogen shift)
N=C1NO1.O=C(O)F	187 ± 2